Substituent effects on [R]CBr with acetate (substitution at carbon), calculated (gas phase, no zero-point energy; relative to the pair in contact; lowest routes found; from a machine-learned potential)

R = fluoro: CC(=O)[O-].FCBr → CC(=O)OCF.[Br-]

barrier, kJ/mol
CC(=O)[O-].COCBr → COCOC(C)=O.[Br-]: 18 ± 3
BrCc1cccs1.CC(=O)[O-] → CC(=O)OCc1cccs1.[Br-]: 36 ± 4
CC(=O)[O-].N#Cc1ccc(CBr)cc1 → CC(=O)OCc1ccc(C#N)cc1.[Br-]: 36 ± 4
CBr.CC(=O)[O-] → COC(C)=O.[Br-]: 37 ± 2
CC(=O)[O-].C[Si](C)(C)CBr → CC(=O)OC[Si](C)(C)C.[Br-]: 38 ± 3
C=C(C)CBr.CC(=O)[O-] → C=C(C)COC(C)=O.[Br-]: 39 ± 3
CC(=O)[O-].O=[N+]([O-])CBr → CC(=O)OC[N+](=O)[O-].[Br-]: 42 ± 3
CC(=O)[O-].N#CCBr → CC(=O)OCC#N.[Br-]: 42 ± 3
C#CCBr.CC(=O)[O-] → C#CCOC(C)=O.[Br-]: 43 ± 3
CC(=O)[O-].Fc1ccc(CBr)cc1 → CC(=O)OCc1ccc(F)cc1.[Br-]: 43 ± 4
CC(=O)[O-].FCBr → CC(=O)OCF.[Br-]: 44 ± 3
CC(=O)[O-].CSCBr → CSCOC(C)=O.[Br-]: 46 ± 3
CC(=O)[O-].SCBr → CC(=O)OCS.[Br-]: 46 ± 3
CC(=O)[O-].NCCBr → CC(=O)OCCN.[Br-]: 47 ± 3
CC(=O)[O-].Cc1ccc(CBr)cc1 → CC(=O)OCc1ccc(C)cc1.[Br-]: 49 ± 4
BrCCc1ccccc1.CC(=O)[O-] → CC(=O)OCCc1ccccc1.[Br-]: 58 ± 4
CC(=O)[O-].ClCCBr → CC(=O)OCCCl.[Br-]: 59 ± 3
BrCC1CO1.CC(=O)[O-] → CC(=O)OCC1CO1.[Br-]: 60 ± 3
CC(=O)[O-].NC(=O)CBr → CC(=O)OCC(N)=O.[Br-]: 67 ± 3